Computed reactions and their energies (gas phase, no zero-point energy; products apart; closed-shell steps only; from a machine-learned potential, ±0.6 kcal/mol)

reactant: F[CH:4]1C(=[O:3])SC[N:2]1C#[CH:1]
product: F/[CH:4]=C1\SC[N:2]=C=[CH:1][O:3]1
bonds: broken N2–C4; formed C1–O3
reaction energy: 33.4 kcal/mol

reactant: O=[C:5]1C(F)[N:2](C#[CH:1])[CH2:3][S:4]1
product: O=[C:5]1C(F)[N:2]=C=[CH:1]1.[CH2:3]=[S:4]
bonds: broken N2–C3, S4–C5; formed C1–C5
reaction energy: 61.3 kcal/mol

reactant: C#CN1C(F)[C:3](=O)[S:2][CH2:1]1
product: C#CN(C(F)[CH:3]=O)[CH:1]=[S:2]
bonds: broken C1–H4, S2–C3; formed C3–H4
reaction energy: 18.3 kcal/mol

reactant: C#CN1C[S:1][C:2](=O)[CH:3]1F
product: C#CN(C[SH:1])[C:3](F)=[C:2]=O
bonds: broken S1–C2, C3–H4; formed S1–H4
reaction energy: 43.9 kcal/mol

reactant: O=C1SCN([C:2]#[CH:1])[CH:3]1F
product: O=C1SCN2[C:2](=[CH2:1])[C:3]12F
bonds: broken C3–H4; formed C1–H4, C2–C3
reaction energy: -0.4 kcal/mol

reactant: F[CH:5]1[N:2](C#[CH:1])CS[C:3]1=[O:4]
product: F[C@H:5]1[C@@:3]2(SC[N:2]=C=[CH:1]2)[O:4]1
bonds: broken N2–C5; formed C1–C3, O4–C5
reaction energy: 33.6 kcal/mol